Computed reactions, easiest found (electronic energies, gas phase; relative to separate molecules; closed-shell steps only; machine-learned potential)

CC[Si]1(N)CN=C(Cl)C1

| product | reaction energy (kJ/mol) | barrier (kJ/mol) | kind |
|---|---|---|---|
| C=C(Cl)NC[Si](=N)CC | 205 ± 3 | 279 ± 3 |  |
| CC[Si](=N)C/C(Cl)=N\C | 179 ± 3 | 330 ± 3 |  |
| CC[Si](=N)C/N=C(\C)Cl | 185 ± 3 | 339 ± 3 |  |
| C=[Si](CC)C/N=C(\N)Cl | 245 ± 3 | 361 ± 3 |  |

C/C=C/S.FCC1(S)CC1

| product | reaction energy (kJ/mol) | barrier (kJ/mol) | kind |
|---|---|---|---|
| CCC(S)SC1(CF)CC1 | -89 ± 3 | 182 ± 9 | addition |
| CC(CS)SC1(CF)CC1 | -92 ± 3 | 198 ± 3 | addition |

SP1OCCOC1Cl

| product | reaction energy (kJ/mol) | barrier (kJ/mol) | kind |
|---|---|---|---|
| OCCOC(Cl)P=S | 114 ± 2 | 166 ± 2 |  |
| SP(Cl)C1OCCO1 | 13 ± 2 | 247 ± 2 |  |
| SC(Cl)P1OCCO1 | -14 ± 2 | 250 ± 2 |  |
| S=POCCOCCl | 0 ± 2 | 272 ± 2 |  |
| C=COP(S)C(O)Cl | 46 ± 2 | 340 ± 2 |  |
| C=COC(Cl)P(O)S | 47 ± 2 | 348 ± 2 |  |
| C[C@H]1O[C@@H](Cl)P(S)O1 | -37 ± 2 | 374 ± 2 |  |

N=c1c(=O)ccc1=S

| product | reaction energy (kJ/mol) | barrier (kJ/mol) | kind |
|---|---|---|---|
| N=C1S/C1=C/C=C=O | 138 ± 2 | 223 ± 3 | [1,5] shift of a group |
| N=C1C(=O)C=C=C1S | 232 ± 9 | 320 ± 2 | [1,3] hydrogen shift |